Calculated reactions, lowest barriers found (gas phase, no zero-point energy; reactants and products apart; closed-shell steps only)

reactant: N[C@]1(Cl)CCC[C@]2(Cl)OC=C21
product: NC1(Cl)CCCC(Cl)=C1C=O
barrier: 117 ± 3 kJ/mol
reaction energy: -121 ± 3 kJ/mol

reactant: N[C@]1(Cl)CCC[C@]2(Cl)OC=C21
product: C#CC(N)(Cl)CCCC(=O)Cl
barrier: 320 ± 3 kJ/mol
reaction energy: +13 ± 3 kJ/mol

reactant: C=C(C)/C(C=O)=C\C
product: C=CC(C=O)=C(C)C
barrier: 170 ± 1 kJ/mol
reaction energy: +12 ± 1 kJ/mol

reactant: C=C(C)/C(C=O)=C\C
product: CC1=C(C=O)C(C)C1
barrier: 192 ± 1 kJ/mol
reaction energy: +25 ± 1 kJ/mol

reactant: C=C(C)/C(C=O)=C\C
product: CC=C=C(C)C.[C-]#[O+]
barrier: 230 ± 2 kJ/mol
reaction energy: +64 ± 1 kJ/mol

reactant: C=C(C)/C(C=O)=C\C
product: C=C(C)C1(C=O)CC1
barrier: 284 ± 8 kJ/mol
reaction energy: +36 ± 1 kJ/mol

reactant: CN(N)C=C=S.O=C1SC12CC2
product: CN(N)C1C(=O)SC2(CC2)C1=S
barrier: 168 ± 4 kJ/mol
reaction energy: -266 ± 4 kJ/mol

reactant: COC[N+]#CCC(=O)OO
product: C=[O+]C/N=C/CC(=O)OO
barrier: 104 ± 3 kJ/mol
reaction energy: +44 ± 3 kJ/mol

reactant: C[C@H]1C(=O)C2=CC=N[C@H]1O2
product: CC1C=NC=CC(=O)C1=O
barrier: 101 ± 3 kJ/mol
reaction energy: -138 ± 3 kJ/mol

reactant: C[C@H]1C(=O)C2=CC=N[C@H]1O2
product: CC1=C([O-])C2=CC=[NH+]C1O2
barrier: 252 ± 3 kJ/mol
reaction energy: +90 ± 3 kJ/mol

reactant: CCNN(C)CC
product: CC=N.CCNC
barrier: 295 ± 2 kJ/mol
reaction energy: -22 ± 2 kJ/mol

reactant: COCN(C)OC#CBr
product: C=NCOC.O=C=CBr
barrier: 59 ± 3 kJ/mol
reaction energy: -215 ± 3 kJ/mol

reactant: COCN(C)OC#CBr
product: C/N=C/OC.O=C=CBr
barrier: 62 ± 3 kJ/mol
reaction energy: -270 ± 3 kJ/mol

reactant: COCN(C)OC#CBr
product: COCN(C)C(Br)=C=O
barrier: 74 ± 9 kJ/mol
reaction energy: -283 ± 3 kJ/mol

reactant: OC1=C(P)CCSC1
product: O=C1CSCCC1P
barrier: 249 ± 2 kJ/mol
reaction energy: -23 ± 2 kJ/mol

reactant: OC1=C(P)CCSC1
product: O[C@]12C[C@@]1(P)CCS2
barrier: 308 ± 9 kJ/mol
reaction energy: +76 ± 2 kJ/mol

reactant: C=C(C)C/N=C/C(N)(N)CC
product: C=C(C)C.CCC(N)(N)C#N
barrier: 197 ± 3 kJ/mol
reaction energy: +3 ± 3 kJ/mol

reactant: C[C@H]1OC(=C=S)C[C@]1(C)N
product: C=C(C=S)OC(C)C(C)=N
barrier: 250 ± 3 kJ/mol
reaction energy: +8 ± 3 kJ/mol

reactant: C[C@H]1OC(=C=S)C[C@]1(C)N
product: CC(=O)C(C)(N)CC#CS
barrier: 327 ± 9 kJ/mol
reaction energy: +14 ± 3 kJ/mol

reactant: C[C@H]1OC(=C=S)C[C@]1(C)N
product: CC(=N)C(C)OC(C)=C=S
barrier: 397 ± 3 kJ/mol
reaction energy: +46 ± 3 kJ/mol

reactant: C=C(N)/C(NC)=C(\Cl)C(C)C
product: CN/C(C(Cl)=C(C)C)=C(/C)N
barrier: 269 ± 3 kJ/mol
reaction energy: -29 ± 3 kJ/mol

reactant: C=C(N)/C(NC)=C(\Cl)C(C)C
product: C=[NH+][C-](C(=C)N)C(Cl)C(C)C
barrier: 329 ± 3 kJ/mol
reaction energy: +92 ± 3 kJ/mol

reactant: CO[C@H]1C(=S)[C@@H]1P
product: COC1S/C1=C\P
barrier: 54 ± 2 kJ/mol
reaction energy: -61 ± 2 kJ/mol

reactant: CO[C@H]1C(=S)[C@@H]1P
product: C/[O+]=C/C([S-])=C\P
barrier: 65 ± 2 kJ/mol
reaction energy: +42 ± 9 kJ/mol

reactant: CO[C@H]1C(=S)[C@@H]1P
product: CO/C(C=S)=C/P
barrier: 211 ± 2 kJ/mol
reaction energy: -96 ± 2 kJ/mol

reactant: CO[C@H]1C(=S)[C@@H]1P
product: CO/C=C/C(P)=S
barrier: 221 ± 9 kJ/mol
reaction energy: -117 ± 2 kJ/mol